Computed reactions, easiest found (gas phase, no zero-point energy; reactants and products apart; closed-shell steps only)

Start: C[C@H]1C[C@@H](N)[C@@]1(C)C#N

| product | reaction energy (kcal/mol) | barrier (kcal/mol) |
|---|---|---|
| CC(=C=N)C(C)CC=N | 23.5 ± 0.6 | 49.9 ± 0.6 |
| C/C=C(/C)C#N.C=CN | 19.2 ± 0.6 | 54.7 ± 2.1 |
| C=CCC(N)C(C)=C=N | 29.4 ± 0.6 | 58.8 ± 0.6 |
| C=C(C#N)C(N)CCC | 1.7 ± 0.6 | 61.4 ± 2.1 |
| C[C@@H](CC=N)[C@H](C)C#N | -2.5 ± 0.6 | 84.5 ± 0.6 |

Start: C=C(C)C(O)(O)OC

| product | reaction energy (kcal/mol) | barrier (kcal/mol) |
|---|---|---|
| C=C(C)C(=O)OC.O | -6.1 ± 0.3 | 36.1 ± 0.3 |
| C=C(C)C(=O)O.CO | -2.0 ± 0.3 | 36.3 ± 0.3 |
| C=O.CC(C)=C(O)O | 18.5 ± 0.3 | 48.7 ± 0.3 |
| COC1(O)OC1(C)C | 10.3 ± 0.3 | 64.2 ± 0.3 |
| C=CC.COC(=O)O | -5.1 ± 0.3 | 78.3 ± 0.3 |

Start: N[C@]12CCS[C@H]1C2

| product | reaction energy (kcal/mol) | barrier (kcal/mol) |
|---|---|---|
| [NH3+][C@@]12[CH-][C@@H]1SCC2 | 69.2 ± 0.5 | 72.6 ± 0.5 |
| C=C[C@]1(N)C[C@@H]1S | 17.8 ± 0.5 | 76.8 ± 2.1 |
| NC1=CCSCC1 | -11.8 ± 0.5 | 82.0 ± 0.5 |
| CCSC1CC1=N | 26.2 ± 0.5 | 110.6 ± 0.5 |

Start: NC(=O)N1CC1c1cccs1

| product | reaction energy (kcal/mol) | barrier (kcal/mol) |
|---|---|---|
| NC1=NCC=C2SC=CC2O1 | 16.0 ± 0.8 | 33.0 ± 0.8 |
| N=C([O-])[NH+]1CC1c1cccs1 | 25.7 ± 0.8 | 45.9 ± 0.8 |
| N=C(O)N1CC1c1cccs1 | 16.1 ± 0.8 | 49.6 ± 0.8 |
| N=C1O[C@]2(CC=CS2)[C@H]2CN12 | 28.9 ± 0.8 | 71.3 ± 0.8 |

Start: CC(=O)SN=O.CN(C)CNN

| product | reaction energy (kcal/mol) | barrier (kcal/mol) |
|---|---|---|
| CN(C)CNNC(C)(O)SN=O | -7.4 ± 0.8 | 34.3 ± 0.8 |
| C.CN(C)CNNC(=O)SN=O | -11.9 ± 0.8 | 76.7 ± 0.8 |

Start: NC1=CC(N)C1

| product | reaction energy (kcal/mol) | barrier (kcal/mol) |
|---|---|---|
| C=C(N)/C=C/N | -12.4 ± 0.4 | 23.9 ± 0.4 |
| NC1=CC([NH3+])[CH-]1 | 63.1 ± 0.4 | 66.3 ± 0.4 |
| N.N=C1C=CC1 | 14.4 ± 0.4 | 68.8 ± 0.4 |
| C/C(N)=C\C=N | -16.4 ± 0.4 | 86.3 ± 0.4 |
| CC(N)C=C=N | 0.1 ± 0.4 | 91.5 ± 0.4 |